Isomers by computed energy, kcal/mol (electronic energies, gas phase; best shapes found; from a machine-learned potential)

isomer,energy
CN[C@@H]1CNC[C@H](S)[C@H]1S,0.0
CN[C@@H]1CNC[C@@H]1C(S)S,8.0 ± 0.7
C/N=C/CNCCC(S)S,18.1 ± 0.7
CNC1CNC([SH+][CH-]S)C1,58.0 ± 0.7

isomer,energy
C=C1SSCCC1=O,0.0
O=C1CC12CCSS2,26.8 ± 0.6
C=C([O-])C1=[S+]SCC1,36.3 ± 2.1